Calculated reactions, lowest barriers found (gas phase, no zero-point energy; products apart; closed-shell steps only; ±0.4 kcal/mol)

# C=C(O)CCC(=O)O
→ O=C1CCC(O)(O)C1: barrier 44.4 kcal/mol; ΔE -0.5 kcal/mol
→ C=C1CCC(O)(O)O1: barrier 46.4 kcal/mol; ΔE 9.1 kcal/mol
→ CC(=O)CCC(=O)O: barrier 58.5 kcal/mol; ΔE -11.2 kcal/mol  ([1,3] hydrogen shift)
→ CC1(O)CC=C(O)O1: barrier 64.9 kcal/mol; ΔE 12.8 kcal/mol
→ C=C(O)COC(=C)O: barrier 67.4 kcal/mol; ΔE 38.2 kcal/mol  ([3,3] sigmatropic shift)
→ OC1=CCC(O)(O)C1: barrier 69.3 kcal/mol; ΔE 11.6 kcal/mol
→ C=C(O)CC.O=C=O: barrier 78.3 kcal/mol; ΔE -3.1 kcal/mol  (loss of carbon dioxide)
→ O=C1CCC(O)CO1: barrier 86.2 kcal/mol; ΔE 3.7 kcal/mol
→ O=C1CCC(O)OC1: barrier 88.0 kcal/mol; ΔE 11.5 kcal/mol
# C=C(O)CC#N
→ C=C=N.C=C=O: barrier 57.9 kcal/mol; ΔE 41.8 kcal/mol  (loss of ketene)
→ CC(=O)CC#N: barrier 60.5 kcal/mol; ΔE -10.1 kcal/mol  ([1,3] hydrogen shift)
→ C=C=CC#N.O: barrier 75.3 kcal/mol; ΔE 30.1 kcal/mol  (loss of water)
→ C#CCC#N.O: barrier 84.7 kcal/mol; ΔE 33.8 kcal/mol  (loss of water)
→ C=C=O.CC#N: barrier 94.3 kcal/mol; ΔE 13.9 kcal/mol  (loss of ketene)
→ N=C1C=C(O)C1: barrier 106.4 kcal/mol; ΔE 20.7 kcal/mol
# O=C/C=C(/O)CC(=O)O
→ O=C(O)/C=C(O)/C=C\O: barrier 19.6 kcal/mol; ΔE -6.2 kcal/mol  ([1,5] hydrogen shift)
→ C=C(O)CC=O.O=C=O: barrier 42.4 kcal/mol; ΔE 1.7 kcal/mol  (loss of carbon dioxide)
→ O[C@@]12C[C@@](O)(C=CO1)O2: barrier 44.5 kcal/mol; ΔE 30.2 kcal/mol
→ C=C(O)/C=C\OC(=O)O: barrier 47.0 kcal/mol; ΔE 11.0 kcal/mol  ([1,5] shift of a group)
→ C=C(O)O.O=C=CC=O: barrier 48.1 kcal/mol; ΔE 43.8 kcal/mol